Loss of hydrogen chloride: 9 computed examples (gas phase, no zero-point energy; products apart; closed-shell steps only; ±0.6 kcal/mol)

(barrier, reaction energy; kcal/mol)
C/N=C(\CCl)CC(=O)O | C=NC(=C)CC(=O)O.Cl | 56 | 17
CCO[C@@](C)(C=S)[C@H](C)Cl | C=CC(C)(C=S)OCC.Cl | 58 | 21
C/N=N\[C@@](Cl)(Br)[C@H](O)CO | C=N/N=C(\Br)C(O)CO.Cl | 40 | -7
C/N=C(\CCl)CCO | C=NC(=C)CCO.Cl | 57 | 17
O=C(Cl)C1(Cl)CC=N1 | Cl.O=C(Cl)C1=NC=C1 | 68 | 50
CCO[C@@H](C)[C@](C)(Cl)Br | C=C(Br)C(C)OCC.Cl | 57 | 17
CC[C@@]1(Cl)COCO[C@@H]1O | CCC1=COCOC1O.Cl | 62 | 15
CC(F)=C=C(Cl)NO | CC(F)=C=C=NO.Cl | 40 | 14
CC[C@@H](C=S)[C@@H](N)Cl | CCC(C=N)C=S.Cl | 26 | 18